Isomers, calculated energies in eV (gas phase, no zero-point energy; best shapes found; machine-learned potential)

C=[N+]1CC(=C=O)N=C1[O-]  0.00
C=C/N=C(\O)N=C=C=O  1.03 ± 0.03
O=C=C=NC(=O)N1CC1  1.22 ± 0.03
C1CN1C1=NC2=C(O1)O2  4.40 ± 0.09

N#C[C@@]1(F)S[C@@H]1C=S  0.00
N#CC(=S)C(F)C=S  0.09 ± 0.02
N#CC(=S)/C=C\SF  0.16 ± 0.02
N#C/C(=C/C=S)SF  0.33 ± 0.02

N[C@@H]1OCC[C@H]1/C=C\F  0.00
N/C=C(\C=C/F)CCO  0.41 ± 0.03
N=CC(/C=C\F)CCO  0.43 ± 0.03

C=CC(=N)C(C)(CC)PC  0.00
C=C[C@@]1(N)P(C)[C@]1(C)CC  0.21 ± 0.03
C=C=C(N)C(C)(CC)PC  0.78 ± 0.03
CCC(C)(PC)C1=C(C)N1  2.09 ± 0.03